Calculated reactions (gas phase, electronic energies; ±0.015 eV)

Start: CCO/C=C\OCC
  C=C.CCOCC=O   barrier 2.17 eV  (loss of ethylene)